Loss of acetaldehyde: 6 computed examples (gas phase, no zero-point energy; reactants and products apart; closed-shell steps only; from a machine-learned potential)

reaction energy, barrier in kJ/mol
- CC(=O)NCOS(C)(=O)=O → CC=O.CS(=O)(=O)OC=N: 154 ± 3, 384 ± 3
- C[C@@H](O)[C@H](O)[SiH](N)N → CC=O.N[SiH](N)CO: 78 ± 2, 346 ± 2
- C=COC(CC)SCF → C/C=C/SCF.CC=O: 20 ± 3, 195 ± 3
- CCO/C=C/C(C)O → C=COCC.CC=O: 62 ± 1, 313 ± 2
- CCOCC#C/C(P)=N\Cl → C=C=C/C(P)=N\Cl.CC=O: 2 ± 3, 187 ± 3
- C=C1NOCO1.CC(O)OO → CC1=NOCO1.CC=O.OO: -13 ± 3, 100 ± 3